Isomers, calculated energies in kJ/mol (gas phase, electronic energies; best shapes found; ±2 kJ/mol)

isomer,energy
CC(=N)C1CCC1,0
C=C(N)C1CCC1,17
CCCC1CC1=N,76
C=C([NH3+])[C-]1CCC1,295
[CH-]=C([NH3+])C1CCC1,311

isomer,energy
CCC1CCON1C(C)=S,0
C/C=C\CCO/N=C(/C)S,64
C=C(S)N1OCCC1CC,85